Calculated reactions, lowest barriers found (gas phase, electronic energies; products apart)

C=C/C(N)=C(/C)OC

| product | barrier (kcal/mol) | reaction energy (kcal/mol) |
|---|---|---|
| C=CC(C)(N)C(C)=O | 48 ± 2 | -20 ± 1 |
| CC/C=C(/N)C(C)=O | 49 ± 2 | -24 ± 1 |
| C=C=C(N)C=C.CO | 77 ± 1 | 31 ± 1 |